Loss of methanethiol: 6 computed examples (electronic energies, gas phase; products apart, ions in contact; closed-shell steps only; ±0.6 kcal/mol)

barrier, reaction energy in kcal/mol
CSC1(F)NC=NN1C(F)=S>>CS.FC(=S)n1ncnc1F  48  +9
CSC(C)[NH3+]>>CC=[NH2+].CS  30  +10
BC(=C=CCl)C(O)SC>>BC(=C=CCl)C=O.CS  49  +15
CSC1(CN)C=C1C>>C=C1C=C1CN.CS  52  +30
CSC(C)[NH3+]>>C=C[NH3+].CS  84  +18
CSC(C)(F)CN>>C=C(F)CN.CS  76  +26